Calculated relative energies of isomers, kcal/mol (gas phase, electronic energies; best shapes found; ±0.6 kcal/mol)

CC1=CB[C@@H](C)[C@H]1C  0
B/C=C(C)\C(C)=C/C  25
BC/C(C)=C(/C)C=C  28

C=C1OCC(NC)=C1N  0
C=C=C(N)C(C=O)NC  23
C=C1C(=N)[C@@H](NC)[C@H]1O  23
C=C=C1N[C@@H](O)[C@@H]1NC  38